Loss of acetaldehyde: 12 computed examples (gas phase, no zero-point energy; products apart; closed-shell steps only)

barrier, reaction energy in kcal/mol
- [BH3-][O+](C)C(C)=O → BOC.CC=O: 20.2 ± 0.4, -14.4 ± 0.4
- C=COC(C)(F)NS → C/C(F)=N\S.CC=O: 39.1 ± 0.6, 5.3 ± 0.6
- C=COC(C)(F)NS → C/C(F)=N/S.CC=O: 40.5 ± 0.6, 2.5 ± 0.6
- CC(O)CC(=O)CCO → C=C(O)CCO.CC=O: 40.6 ± 0.4, 27.9 ± 0.4
- CC(O)NNS → CC=O.NNS: 45.5 ± 0.4, 15.5 ± 0.4
- CC(O)OC(C)(C)O → CC(C)(O)O.CC=O: 47.1 ± 0.3, 11.8 ± 0.3
- CC(F)ON=C=S → CC=O.N#CSF: 47.6 ± 0.5, -5.0 ± 0.5
- CCOCC#CC=C(C)C → C=C=CC=C(C)C.CC=O: 50.3 ± 0.4, 4.4 ± 0.5
- CCOC(F)/C(C)=C(/C)Cl → C/C(=C\F)C(C)Cl.CC=O: 56.6 ± 0.7, 12.3 ± 0.7
- CCOC(F)/C(C)=C(/C)Cl → C/C(=C/F)C(C)Cl.CC=O: 60.3 ± 0.7, 14.9 ± 0.7
- C=NC(C)(Cl)OC(C)C → CC/N=C(/C)Cl.CC=O: 85.5 ± 0.6, 4.4 ± 0.6
- C/C=C(/[C@@H](C)O)[C@](N)(F)C=O → C/C=C\C(N)(F)C=O.CC=O: 90.8 ± 0.8, 15.6 ± 0.8